Calculated reactions, lowest barriers found (gas phase, no zero-point energy; reactants and products apart; closed-shell steps only)

reaction, barrier, reaction energy (kcal/mol)
C[C@@H](Cl)[C@@H]1NO1>>CC(Cl)C(N)=O,40.5 ± 2.1,-69.7 ± 0.4
COC(F)(Cl)Cl.O=C=CC(O)Cl>>CO[C@@](F)(Cl)[C@H](C(=O)Cl)[C@@H](O)Cl,45.9 ± 0.8,-37.6 ± 0.8
COC(F)(Cl)Cl.O=C=CC(O)Cl>>O=C(COC(F)(Cl)Cl)CC(O)Cl,62.7 ± 0.9,-28.3 ± 0.8
COC(F)(Cl)Cl.O=C=CC(O)Cl>>C[C@@H](C(=O)OC(F)(Cl)Cl)[C@@H](O)Cl,64.4 ± 0.8,-41.9 ± 0.8
NC1(F)CC1>>F.N=C1CC1,56.4 ± 0.4,25.7 ± 0.3
NC1(F)CC1>>F.NC1=CC1,60.3 ± 0.4,38.8 ± 0.3
NC1(F)CC1>>[NH3+]C1(F)[CH-]C1,80.9 ± 0.4,76.2 ± 0.3
NC1(F)CC1>>CC1(F)CN1,97.3 ± 2.0,5.1 ± 0.4
C1=CSNC2NC=12>>N=CNC#CC=S,12.1 ± 0.5,-51.8 ± 0.5
C1=CSNC2NC=12>>C#CC1=CN1.N=S,56.6 ± 0.5,53.7 ± 2.1
OC12OCN1CCS2>>O=C1OCN1CCS,26.6 ± 0.6,-14.4 ± 0.6
OC12OCN1CCS2>>O=C1SCCN1CO,27.9 ± 0.6,-36.5 ± 0.6
OC12OCN1CCS2>>C=O.OC1=NCCS1,36.7 ± 0.6,-2.0 ± 0.6
OC12OCN1CCS2>>O=C1OCNCCS1,40.2 ± 0.6,-22.4 ± 0.6
OC12OCN1CCS2>>C=NCCSC(=O)O,42.0 ± 0.6,-21.4 ± 0.6
C[C@@](O)(Br)[C@]1(Cl)CC1=S>>Br.CC(=O)C1(Cl)CC1=S,27.0 ± 0.7,8.1 ± 0.7
C[C@@](O)(Br)[C@]1(Cl)CC1=S>>Br.C=C(O)C1(Cl)CC1=S,37.9 ± 0.6,21.4 ± 0.7
C[C@@](O)(Br)[C@]1(Cl)CC1=S>>CC(=O)Br.SC1=C(Cl)C1,51.9 ± 0.6,23.4 ± 0.6
C[C@@](O)(Br)[C@]1(Cl)CC1=S>>CC(=O)Br.CC(Cl)=C=S,58.7 ± 0.8,-6.0 ± 0.6
C[C@@](O)(Br)[C@]1(Cl)CC1=S>>C=C(O)Br.SC1=C(Cl)C1,66.5 ± 0.6,44.5 ± 0.6
C[C@@](O)(Br)[C@]1(Cl)CC1=S>>CC(O)(Br)C1=CC1=S.Cl,69.8 ± 0.6,18.5 ± 0.6